Lowest calculated barriers found (gas phase, electronic energies; products apart; closed-shell steps only; from a machine-learned potential, ±4 kJ/mol)

reaction, reaction energy, barrier (kJ/mol)
O=[N+]([O-])O[C@H]1C[C@@H]([N+](=O)[O-])CO1>>O=C1CC([N+](=O)[O-])CO1.O=NO  -145  186
O=[N+]([O-])O[C@H]1C[C@@H]([N+](=O)[O-])CO1>>O=[N+]([O-])C1C[C]OC1.O=[N+]([O-])O  247  195
O=[N+]([O-])O[C@H]1C[C@@H]([N+](=O)[O-])CO1>>O=NO.O=[N+]([O-])OC1C=CCO1  70  216
O=[N+]([O-])O[C@H]1C[C@@H]([N+](=O)[O-])CO1>>O=NO[C@H]1CO[C@@H](O[N+](=O)[O-])C1  4  276